Computed reactions and barriers (gas phase, no zero-point energy; products apart; closed-shell steps only; from a machine-learned potential)

reactant: CC(C)[C:3](CN)([CH2:2]C=[CH2:1])[OH:4]
product: C([CH3:1])=[CH2:2].CC(C)[C:3](CN)=[O:4]
bonds: broken C2–C3, O4–H5; formed C1–H5
reaction energy: +10.5 ± 0.7 kcal/mol
barrier: 46.1 ± 0.7 kcal/mol

reactant: C=[CH:1][CH2:2][C:3](O)(CN)C(C)C
product: C=[C:1]=[CH2:2].CC(C)[CH:3](O)CN
bonds: broken C1–H4, C2–C3; formed C3–H4
reaction energy: +35.7 ± 0.7 kcal/mol
barrier: 84.8 ± 2.1 kcal/mol

reactant: C=CC[C:1](CN)([OH:2])[CH:3](C)C
product: C=CC[C:1](CN)=[O:2].C[CH2:3]C
bonds: broken C1–C3, O2–H4; formed C3–H4
reaction energy: +12.2 ± 0.7 kcal/mol
barrier: 87.9 ± 0.7 kcal/mol

reactant: CC(C(O)(CN)C[CH:2]=[CH2:1])[CH3:3]
product: C[C@@H]1[C@](O)(CN)C[C@@H:2]([CH3:1])[CH2:3]1
bonds: broken C3–H4; formed C1–H4, C2–C3
reaction energy: -17.7 ± 0.7 kcal/mol
barrier: 92.8 ± 0.8 kcal/mol

reactant: C=C[CH2:1][C:2](O)(CN)[CH:3](C)C
product: C=C/[CH:1]=[C:2](/O)CN.C[CH2:3]C
bonds: broken C1–H4, C2–C3; formed C3–H4
reaction energy: +16.8 ± 0.7 kcal/mol
barrier: 109.5 ± 0.7 kcal/mol

reactant: CC(C)C(O)(CN)[CH2:3][CH:2]=[CH2:1]
product: CC(C)C(O)(CN)[CH3:3].[CH:1]#[CH:2]
bonds: broken C1–H4, C2–C3; formed C3–H4
reaction energy: +37.1 ± 0.7 kcal/mol
barrier: 117.5 ± 0.7 kcal/mol

reactant: CCC1=C([NH2:1])[N:2](C)CC1
product: CCC1=C([NH-:1])[NH+:2](C)CC1
bonds: broken N1–H3; formed N2–H3
reaction energy: +32.8 ± 0.7 kcal/mol
barrier: 55.0 ± 0.6 kcal/mol

reactant: CC[C:1]1=C(N)N(C)[CH2:2]C1
product: CC[CH:1]1C[CH-:2][N+](C)=C1N
bonds: broken C2–H3; formed C1–H3
reaction energy: +33.5 ± 0.7 kcal/mol
barrier: 61.9 ± 0.6 kcal/mol

reactant: CN1CCC([CH2:2][CH3:1])=C1[NH2:3]
product: CN1CCC(=[CH2:2])C1=[NH:3].[CH4:1]
bonds: broken C1–C2, N3–H4; formed C1–H4
reaction energy: +6.5 ± 0.6 kcal/mol
barrier: 66.3 ± 0.7 kcal/mol

reactant: CC[C:1]1=C([NH2:2])N(C)CC1
product: CC[CH:1]1CCN(C)C1=[NH:2]
bonds: broken N2–H3; formed C1–H3
reaction energy: -13.3 ± 0.6 kcal/mol
barrier: 66.3 ± 0.6 kcal/mol